Easiest reactions found, calculated (gas phase, no zero-point energy; relative to the pair in contact; products in contact; machine-learned potential)

# C=[N+]([O-])[O-].c1cc[nH]c1

| product | barrier (kcal/mol) | reaction energy (kcal/mol) | kind |
|---|---|---|---|
| [O-]N([O-])CC1C=CC=[NH+]1 | 48.5 ± 2.1 | 47.0 ± 2.1 | addition |
| O=NC[C@@H]1C=CN[C@@H]1[O-] | 59.5 ± 0.8 | 15.2 ± 0.7 |  |
| O.[CH]N([O-])n1cccc1 | 76.2 ± 0.6 | 24.9 ± 0.6 |  |
| C[N+](=O)[O-].[CH-]=C=CC=N | 86.7 ± 0.6 | 57.2 ± 0.7 |  |

# C=C[O-].N#CC=O

| product | barrier (kcal/mol) | reaction energy (kcal/mol) | kind |
|---|---|---|---|
| C=CO.N#C[C-]=O | 4.6 ± 0.5 | 4.2 ± 0.5 | hydrogen transfer between molecules |

# C=C[O-].O=CCCO

| product | barrier (kcal/mol) | reaction energy (kcal/mol) | kind |
|---|---|---|---|
| C=CO.[O-]/C=C\CO | 9.4 ± 0.3 | 2.8 ± 0.3 | hydrogen transfer between molecules |
| CC=O.[O-]/C=C\CO | 16.0 ± 0.3 | -5.4 ± 0.3 | hydrogen transfer between molecules |
| CC=O.[O-]/C=C/CO | 16.9 ± 0.3 | -3.4 ± 0.3 | hydrogen transfer between molecules |

# C=C(C)C=O.CC(=O)[O-]

| product | barrier (kcal/mol) | reaction energy (kcal/mol) | kind |
|---|---|---|---|
| CC(=O)OC/C(C)=C\[O-] | 12.0 ± 0.4 | 8.8 ± 0.4 | addition |
| C=C([O-])OC(O)C(=C)C | 30.5 ± 0.4 | 17.0 ± 0.4 | addition |
| C=C([O-])OC(C)(C)C=O | 53.8 ± 0.4 | 12.0 ± 0.4 | addition |
| C/C(=C/O)CCC(=O)[O-] | 59.8 ± 0.4 | -18.1 ± 0.4 | addition |